[1,4] hydrogen shift, calculated barrier and reaction energy (electronic energies, gas phase; closed-shell steps only; from a machine-learned potential)

(barrier, reaction energy; kJ/mol)
COC1(N=O)CN=C(S)N1 | COC1([N-]O)C=NC(S)=[NH+]1 | 251 ± 9 | 156 ± 9
N/C=C/N(C[SiH3])CCl | NC/C=[N+](\[CH-][SiH3])CCl | 218 ± 3 | 122 ± 2
NCOC(Cl)=C=O | [NH2+]=CO/C(Cl)=C/[O-] | 141 ± 2 | 94 ± 2
NC(=O)c1ccc(N)s1 | N=C([O-])C1=[S+]C(N)=CC1 | 309 ± 3 | 258 ± 3
NC(=O)c1ccc(OC(F)(F)F)s1 | N=C([O-])C1=[S+]C(OC(F)(F)F)=CC1 | 315 ± 4 | 265 ± 4
CS(=O)c1ccc(C(C)(C)C)s1 | C=S(=O)=C1CC=C(C(C)(C)C)S1 | 330 ± 4 | 270 ± 4
CC(=N)CN=O | C=C([NH-])C[NH+]=O | 195 ± 9 | 136 ± 9
NC(=O)c1ccc(C(F)(F)F)s1 | N=C([O-])C1=[S+]C(C(F)(F)F)=CC1 | 320 ± 4 | 274 ± 4
C=Cc1ccc(S(C)=O)s1 | C=CC1=CCC(=S(=C)=O)S1 | 340 ± 3 | 281 ± 3
NC(=O)c1cccs1 | N=C([O-])C1=[S+]C=CC1 | 311 ± 2 | 266 ± 2
C=C1CP=C(C#C[O-])C1=[NH2+] | C=C1CPC(=C=C=O)C1=N | 326 ± 9 | 7 ± 9
COPO/C=C(/C)F | CO/P=[O+]/[CH-]C(C)F | 197 ± 2 | 133 ± 9